Calculated reactions, lowest barriers found (electronic energies, gas phase; products in contact; machine-learned potential, ±1.8 kJ/mol)

O=S([O-])CCCl
- C=C.O=S([O-])Cl: activation energy 60 kJ/mol; reaction energy -39 kJ/mol  (loss of ethylene)
- C=C.O=S=O.[Cl-]: activation energy 62 kJ/mol; reaction energy 45 kJ/mol
- O=S1CCO1.[Cl-]: activation energy 97 kJ/mol; reaction energy 36 kJ/mol  (loss of chloride)
- C=CCl.[O-]SO: activation energy 187 kJ/mol; reaction energy 175 kJ/mol